Isomers, calculated energies in kJ/mol (gas phase, electronic energies; best shapes found)

| isomer | energy |
|---|---|
| CB(C)Cc1ccccc1 | 0 |
| CB1CC2=CCC=CC2C1 | 88 ± 3 |
| CB1CC2=CC(C=CC2)C1 | 277 ± 3 |

---

| isomer | energy |
|---|---|
| COP(=O)(/C=C\O)OC | 0 |
| COP(=O)(CC=O)OC | 1 ± 3 |
| COP(O)(=CC=O)OC | 119 ± 3 |
| COP1(O)(CC=O)CO1 | 204 ± 3 |

---

| isomer | energy |
|---|---|
| COP(=O)(Cc1ccncc1)OC | 0 |
| COP(O)(=Cc1ccncc1)OC | 146 ± 4 |
| COP1(=O)CC2=CC(CO1)N=CC2 | 172 ± 4 |

---

| isomer | energy |
|---|---|
| CC(C)C1=NN(O)CC1C | 0 |
| CC(C)=C1NN(O)CC1C | 40 ± 3 |
| CC(C)C(=NN=O)C(C)C | 51 ± 3 |
| CC(C)C1=[NH+]N([O-])CC1C | 148 ± 3 |

---

| isomer | energy |
|---|---|
| C=C=CB(C)C | 0 |
| C#CCB(C)C | 26 ± 2 |
| C/C=C1\CB1C | 80 ± 2 |
| CB(C)C1C=C1 | 113 ± 2 |

---

| isomer | energy |
|---|---|
| C=C1SN=CC1=N | 0 |
| C=CS/N=C\C#N | 53 ± 2 |
| C=NSC(=C)C#N | 53 ± 2 |
| C=C1SN[C]C1=N | 156 ± 2 |